Loss of hydrogen: 12 computed examples (gas phase, no zero-point energy; products apart; closed-shell steps only; ±0.5 kcal/mol)

barrier, reaction energy in kcal/mol
- CC(O)C(C)(C)Cl → CC(=O)C(C)(C)Cl.[H][H]: 92.4, +24.2
- C[SiH2]ON(C)C → CN1C[SiH](C)O1.[H][H]: 81.3, +31.5
- CCC(C)(CS)CBr → CCC(C)(C=S)CBr.[H][H]: 84.7, +35.6
- C[C@H](Br)[C@@H](O)CO → CC(Br)C(=O)CO.[H][H]: 91.3, +25.1
- NC=C1NC=CN1 → N=Cc1ncc[nH]1.[H][H]: 56.3, -1.2
- C/C=C(\C)P(N)[SiH3] → C/C=C(\C)P1N[SiH2]1.[H][H]: 72.1, +25.8
- C[C@H](CN)[C@H]([SiH3])CN → C[C@@H]1CN[SiH2][C@@H]1CN.[H][H]: 50.5, -0.9
- N/C=N\C(O)CF → N=C/N=C(/O)CF.[H][H]: 59.3, +30.1
- CCC(S)SC → CCC(=S)SC.[H][H]: 81.6, +21.9
- C/C=N/[C@H](CC)[C@H](S)CC → CCC1=N[C@H](C)S[C@@H]1CC.[H][H]: 76.4, +9.5
- CS/C(Cl)=C\O → CSC(Cl)=C=O.[H][H]: 96.1, +34.9
- COCNC(N)Cl → COC/N=C(\N)Cl.[H][H]: 109.6, +24.9